[1,5] shift of a group, calculated barrier and reaction energy (gas phase, no zero-point energy; closed-shell steps only)

(barrier, reaction energy; kJ/mol)
C#CC/N=C(/[O-])F → O=C=NC/[C-]=C\F: 127 ± 2, 97 ± 2
C=C/C=N\C(N)NO → N/C=N/C=C\CNO: 141 ± 2, -34 ± 2
C=C(C)/C(F)=C1/CC1(C)O → C=C1C(F)=C(C)CC1(C)O: 150 ± 9, -157 ± 3
O=C1OC=C(O)C1=O → O=C/C(O)=C1/OC1=O: 199 ± 1, 149 ± 1
CC(C)=C=C1CCOC1=C=O → CC#CC1=C(C(C)=O)OCC1: 280 ± 2, -90 ± 2
C=C/C(C)=C(/C)C(C)CCC → C/C=C(C)/C(C)=C\CCCC: 288 ± 2, 0 ± 2
CC(=O)C1(CBr)CC(N=N)=N1 → CC(=O)N/N=C1/CC(CBr)=N1: 319 ± 3, -64 ± 3
CCC1=C(C)CNC1=S → C=C(C)/C(CC)=C1\NS1: 326 ± 9, 242 ± 3
C=CC1=C(CC)C1=S → C=CC1=C(SC)C1=C: 341 ± 9, 76 ± 2
C=C(C)/C(F)=C1/CC1(C)O → CC/C(C)=C(/F)C1=C(O)C1: 362 ± 3, 59 ± 3